Computed activation energies (gas phase, no zero-point energy; relative to separate molecules; closed-shell steps only)

{
  "reactant": "BC1=NNS1.C=C(CF)NO",
  "reactions_kj_mol": [
    {
      "product": "BC1=NNS1.C/C(CF)=[NH+]\\[O-]",
      "barrier": 65,
      "error": 3
    },
    {
      "product": "BC1=NN(CC(CF)NO)S1",
      "barrier": 250,
      "error": 3,
      "type": "addition"
    }
  ]
}


{
  "reactant": "C=C(C)C(C)(CN)CCC",
  "reactions_kj_mol": [
    {
      "product": "C=N.CCCC(C)=C(C)C",
      "barrier": 220,
      "error": 3
    },
    {
      "product": "CC1(C)CCCC1(C)CN",
      "barrier": 383,
      "error": 3
    },
    {
      "product": "C.C#CC(C)(CN)CCC",
      "barrier": 505,
      "error": 3,
      "type": "loss of methane"
    }
  ]
}


{
  "reactant": "C=C(C)C(CC)OC=O",
  "reactions_kj_mol": [
    {
      "product": "CC/C=C(\\C)COC=O",
      "barrier": 180,
      "error": 2,
      "type": "[3,3] sigmatropic shift"
    },
    {
      "product": "CCC=C(C)C.O=C=O",
      "barrier": 209,
      "error": 2,
      "type": "loss of carbon dioxide"
    },
    {
      "product": "C=C(C)/C=C\\C.O=CO",
      "barrier": 219,
      "error": 2,
      "type": "loss of formic acid"
    },
    {
      "product": "C=C1C[C@@H](O)O[C@@H]1CC",
      "barrier": 240,
      "error": 2
    },
    {
      "product": "C=C1C[C@@H](O)O[C@H]1CC",
      "barrier": 244,
      "error": 2
    },
    {
      "product": "C=C.CC(C)=COC=O",
      "barrier": 253,
      "error": 2,
      "type": "loss of ethylene"
    },
    {
      "product": "CCC(=O)C(C)CC=O",
      "barrier": 302,
      "error": 2
    }
  ]
}


{
  "reactant": "C=NC(C)C1CC1",
  "reactions_kj_mol": [
    {
      "product": "C=CCC/N=C/C",
      "barrier": 256,
      "error": 2
    },
    {
      "product": "C=CCC(C)N=C",
      "barrier": 298,
      "error": 9
    },
    {
      "product": "C/C=N/C.C1=CC1",
      "barrier": 298,
      "error": 2
    },
    {
      "product": "C=NC(C)/C=C/C",
      "barrier": 300,
      "error": 9
    },
    {
      "product": "C=NC(C)C(=C)C",
      "barrier": 304,
      "error": 9
    }
  ]
}


{
  "reactant": "C=C1OC(O)SSC1(N)N",
  "reactions_kj_mol": [
    {
      "product": "C=C(OC(O)S[S-])C(N)=[NH2+]",
      "barrier": 72,
      "error": 3,
      "type": "ring opening"
    },
    {
      "product": "CC(=O)C(N)(N)SSC=O",
      "barrier": 141,
      "error": 3
    },
    {
      "product": "C=C(OC=O)C(N)(N)SS",
      "barrier": 178,
      "error": 3
    },
    {
      "product": "C=C1OC(O)S(=S)C1(N)N",
      "barrier": 185,
      "error": 3,
      "type": "[1,2] shift of a group"
    },
    {
      "product": "C=C(O)C(N)(N)SSC=O",
      "barrier": 195,
      "error": 3
    }
  ]
}


{
  "reactant": "CC(C)CSC#N",
  "reactions_kj_mol": [
    {
      "product": "C=C(C)C.N=C=S",
      "barrier": 191,
      "error": 2
    },
    {
      "product": "C=C(C)C.N#CS",
      "barrier": 264,
      "error": 2
    },
    {
      "product": "CC(C)CN=C=S",
      "barrier": 271,
      "error": 2,
      "type": "[1,3] shift of a group"
    },
    {
      "product": "CC1CN[C]SC1",
      "barrier": 370,
      "error": 3
    },
    {
      "product": "CC1CSC(=N)C1",
      "barrier": 383,
      "error": 2
    }
  ]
}


{
  "reactant": "CC(Cl)(C=S)C=C=O",
  "reactions_kj_mol": [
    {
      "product": "C[C@@]1(C=C=O)S[C@@H]1Cl",
      "barrier": 114,
      "error": 2
    },
    {
      "product": "CC1SC(=O)C=C1Cl",
      "barrier": 124,
      "error": 2
    },
    {
      "product": "C/C(C=S)=C\\C(=O)Cl",
      "barrier": 131,
      "error": 2,
      "type": "[1,3] shift of a group"
    },
    {
      "product": "C=C(C=S)C=C=O.Cl",
      "barrier": 156,
      "error": 3,
      "type": "loss of hydrogen chloride"
    },
    {
      "product": "C[C@@]1(Cl)C(=S)[C@@H]1C=O",
      "barrier": 207,
      "error": 2
    },
    {
      "product": "C#COS/C=C(\\C)Cl",
      "barrier": 242,
      "error": 2,
      "type": "[3,3] sigmatropic shift"
    }
  ]
}


{
  "reactant": "C=C(C)B(C)C(C)(C)C(C)O",
  "reactions_kj_mol": [
    {
      "product": "C.C=C(C)B(C)C(C)(C)C=O",
      "barrier": 339,
      "error": 3,
      "type": "loss of methane"
    }
  ]
}


{
  "reactant": "C/C(N)=C/C=N",
  "reactions_kj_mol": [
    {
      "product": "CC(=N)/C=C\\N",
      "barrier": 37,
      "error": 2,
      "type": "[1,5] hydrogen shift"
    },
    {
      "product": "CC1(N)C=CN1",
      "barrier": 219,
      "error": 2,
      "type": "ring closure (ring of 4)"
    },
    {
      "product": "CC(=N)CC=N",
      "barrier": 289,
      "error": 2
    },
    {
      "product": "C=C(N)/C=C\\N",
      "barrier": 325,
      "error": 2
    }
  ]
}


{
  "reactant": "[BH3-][OH+]CCF",
  "reactions_kj_mol": [
    {
      "product": "BOCCF.[H][H]",
      "barrier": 111,
      "error": 1,
      "type": "loss of hydrogen"
    },
    {
      "product": "F.[BH3-][O+]1CC1",
      "barrier": 256,
      "error": 1,
      "type": "loss of hydrogen fluoride"
    },
    {
      "product": "F.[BH3-]/[O+]=C/C",
      "barrier": 271,
      "error": 2,
      "type": "loss of hydrogen fluoride"
    },
    {
      "product": "BO.CCF",
      "barrier": 274,
      "error": 2
    },
    {
      "product": "C=CF.[BH3-][OH2+]",
      "barrier": 289,
      "error": 2
    },
    {
      "product": "F.[BH3-][OH+]C=C",
      "barrier": 296,
      "error": 2,
      "type": "loss of hydrogen fluoride"
    }
  ]
}


{
  "reactant": "C=CN(O)C=C.Cn1[nH][nH]cco1",
  "reactions_kj_mol": [
    {
      "product": "C=CN(O)[C@@H](C)[C@H]1C=NNN(C)O1",
      "barrier": 116,
      "error": 10,
      "type": "addition"
    }
  ]
}


{
  "reactant": "C=C(N)CPC",
  "reactions_kj_mol": [
    {
      "product": "C=C(C)N.C=P",
      "barrier": 173,
      "error": 2
    },
    {
      "product": "CP1CC1(C)N",
      "barrier": 219,
      "error": 2
    },
    {
      "product": "C=C([CH2-])[NH2+]PC",
      "barrier": 261,
      "error": 2,
      "type": "[1,3] shift of a group"
    },
    {
      "product": "CPCC(C)=N",
      "barrier": 270,
      "error": 2,
      "type": "[1,3] hydrogen shift"
    },
    {
      "product": "C=C([NH3+])[CH-]PC",
      "barrier": 307,
      "error": 2,
      "type": "[1,3] hydrogen shift"
    },
    {
      "product": "[CH-]=C([NH3+])CPC",
      "barrier": 323,
      "error": 2,
      "type": "[1,3] hydrogen shift"
    },
    {
      "product": "C=C=N.CPC",
      "barrier": 450,
      "error": 2
    }
  ]
}